Lowest calculated barriers found (gas phase, no zero-point energy; reactants and products apart; closed-shell steps only; from a machine-learned potential)

C=C1CCON=C1C

| product | barrier (kJ/mol) | reaction energy (kJ/mol) | kind |
|---|---|---|---|
| C=C(CC=O)C(C)=N | 233 ± 9 | -109 ± 2 |  |
| C=CC(=C)/C(C)=N\O | 313 ± 3 | +44 ± 2 |  |
| C=CC(=C)C(C)N=O | 382 ± 2 | +117 ± 2 |  |

CSCN=S.SC/N=N/S

| product | barrier (kJ/mol) | reaction energy (kJ/mol) | kind |
|---|---|---|---|
| CS/C=N/SN(CS)NS | 60 ± 9 | -128 ± 9 | addition |
| CSCNSN(S)/N=C/S | 82 ± 9 | -120 ± 9 | addition |
| CSC/N=[SH]/S/N=N/CS | 88 ± 9 | -24 ± 9 | addition |
| C=NSN(CS)N(S)SC | 95 ± 9 | -45 ± 9 |  |

N=CC1=C(NS)NNC1

| product | barrier (kJ/mol) | reaction energy (kJ/mol) | kind |
|---|---|---|---|
| N/C=C1/CNN/C1=N\S | 27 ± 3 | -34 ± 3 | [1,5] hydrogen shift |
| N=C[C@H]1CNN[C@@]12NS2 | 196 ± 3 | +58 ± 3 |  |
| N=C1NNC/C1=C/NS | 203 ± 9 | -14 ± 3 | [1,5] shift of a group |
| [NH-]/C=C1/C[NH2+]N=C1NS | 226 ± 3 | +79 ± 3 | [1,2] hydrogen shift |
| N=CC1C[N-][NH+]=C1NS | 255 ± 3 | +99 ± 3 | hydrogen shift |

C=C(F)C(C)(CC)CO

| product | barrier (kJ/mol) | reaction energy (kJ/mol) | kind |
|---|---|---|---|
| C=O.CC/C(C)=C(/C)F | 185 ± 3 | +70 ± 3 | loss of formaldehyde |
| CC[C@]1(C)COC[C@@H]1F | 366 ± 3 | -35 ± 3 |  |
| C=C(F)C(C)CC.C=O | 383 ± 3 | +77 ± 3 | loss of formaldehyde |

CCCN=C=C(F)PS

| product | barrier (kJ/mol) | reaction energy (kJ/mol) | kind |
|---|---|---|---|
| CCC/N=C/C(F)=P/S | 151 ± 3 | -66 ± 3 | [1,3] hydrogen shift |
| C=CC.N#CC(F)PS | 164 ± 3 | -12 ± 3 | loss of propene |
| C=C.C=N/C=C(/F)PS | 213 ± 3 | +69 ± 3 | loss of ethylene |
| CCCN=C=C=PS.F | 253 ± 3 | +12 ± 3 | loss of hydrogen fluoride |

COC1=C(C)CC(C)=C1

| product | barrier (kJ/mol) | reaction energy (kJ/mol) | kind |
|---|---|---|---|
| COC1=CC(C)C=C1C | 124 ± 2 | -10 ± 2 | [1,5] hydrogen shift |
| COC1=CC(C)=CC1C | 136 ± 2 | -8 ± 2 | [1,5] hydrogen shift |
| COC1=C(C)C[C@H]2C[C@@H]12 | 307 ± 9 | +48 ± 2 |  |
| C=C1CC(C)C=C1OC | 310 ± 2 | 0 ± 2 | [1,5] hydrogen shift |

O=C1CNC(Br)=N1

| product | barrier (kJ/mol) | reaction energy (kJ/mol) | kind |
|---|---|---|---|
| N=C(Br)/N=C1\CO1 | 250 ± 2 | +202 ± 2 | [1,5] shift of a group |
| Oc1c[nH]c(Br)n1 | 296 ± 2 | +3 ± 2 | [1,3] hydrogen shift |
| [O-]c1c[nH]c(Br)[nH+]1 | 304 ± 2 | +64 ± 2 | hydrogen shift |
| Br.O=C1CN=C=N1 | 324 ± 2 | +311 ± 2 | loss of hydrogen bromide |
| N#CNCC(=O)Br | 336 ± 2 | +47 ± 2 |  |
| O=C1CN=C(Br)N1 | 368 ± 2 | -22 ± 2 |  |

O=C(Cl)[C@]12N[C@H]1S2

| product | barrier (kJ/mol) | reaction energy (kJ/mol) | kind |
|---|---|---|---|
| N=CC(=S)C(=O)Cl | 91 ± 2 | -143 ± 2 |  |
| N=C(C=S)C(=O)Cl | 100 ± 2 | -146 ± 2 |  |
| O=C(Cl)C1(S)C=N1 | 150 ± 2 | -52 ± 2 |  |
| O=C(Cl)C12CN1S2 | 268 ± 9 | -3 ± 2 |  |